Lowest calculated barriers found (gas phase, electronic energies; reactants and products apart; closed-shell steps only)

C1=CCC=C1.NC(=O)CC(=O)O
1. NC(=O)CC(=O)OC1C=CCC1; ΔE -52 ± 4 kJ/mol; barrier 129 ± 4 kJ/mol
2. NC(O)(CC(=O)O)C1C=CC=C1; ΔE -6 ± 4 kJ/mol; barrier 134 ± 4 kJ/mol
3. N/C(=C\C(=O)O)OC1C=CCC1; ΔE 11 ± 4 kJ/mol; barrier 146 ± 4 kJ/mol
4. N[C@@]1(CC(=O)O)O[C@@H]2C=C[C@H]1C2; ΔE 30 ± 4 kJ/mol; barrier 149 ± 4 kJ/mol
5. NC(=O)CC(O)(O)C1C=CC=C1; ΔE -6 ± 4 kJ/mol; barrier 163 ± 4 kJ/mol
6. NC(=O)[C@@H](C(=O)O)[C@H]1C=CCC1; ΔE -81 ± 4 kJ/mol; barrier 174 ± 4 kJ/mol
7. NC(=O)/C=C(/O)OC1CC=CC1; ΔE 52 ± 4 kJ/mol; barrier 204 ± 4 kJ/mol
8. O=C(O)CC(=O)NC1C=CCC1; ΔE -65 ± 4 kJ/mol; barrier 209 ± 4 kJ/mol

* * *

N/C(O)=C(\N)S.N/N=C/COCl
1. NC(=S)C(N)(O)N(N)CCOCl; ΔE -122 ± 4 kJ/mol; barrier 73 ± 4 kJ/mol
2. NN[C@@H](COCl)[C@](N)(S)C(N)=O; ΔE -125 ± 4 kJ/mol; barrier 77 ± 4 kJ/mol

* * *

C#CCC(N)=O.O=CO
1. NC(=O)C/C=C/OC=O; ΔE -106 ± 3 kJ/mol; barrier 155 ± 3 kJ/mol
2. C=C(CC(N)=O)OC=O; ΔE -115 ± 3 kJ/mol; barrier 237 ± 3 kJ/mol

* * *

CC(=O)NO.N
1. CC(N)(O)NO; ΔE -1 ± 2 kJ/mol; barrier 169 ± 2 kJ/mol
2. CC(N)=O.NO; ΔE 7 ± 2 kJ/mol; barrier 175 ± 2 kJ/mol

* * *

CO[C@@H](CF)[C@H](C)CBr
1. Br.C=C(C)C(CF)OC; ΔE 82 ± 3 kJ/mol; barrier 247 ± 3 kJ/mol
2. C=C(OC)C(C)CBr.F; ΔE 31 ± 3 kJ/mol; barrier 280 ± 3 kJ/mol
3. C/C(=C\CF)CBr.CO; ΔE 69 ± 3 kJ/mol; barrier 298 ± 3 kJ/mol
4. CC(/C=C/F)CBr.CO; ΔE 72 ± 3 kJ/mol; barrier 314 ± 3 kJ/mol
5. CC(/C=C\F)CBr.CO; ΔE 70 ± 3 kJ/mol; barrier 320 ± 3 kJ/mol

* * *

C=C/C(F)=C(/C)CCl
1. C/C=C(F)\C(C)=C\Cl; ΔE 5 ± 2 kJ/mol; barrier 167 ± 2 kJ/mol
2. C=C(C)/C(F)=C\CCl; ΔE 12 ± 2 kJ/mol; barrier 171 ± 2 kJ/mol
3. CC1(CCl)CC=C1F; ΔE 37 ± 2 kJ/mol; barrier 189 ± 2 kJ/mol
4. C=C=C(F)C(=C)C.Cl; ΔE 138 ± 2 kJ/mol; barrier 221 ± 2 kJ/mol
5. CC1=C(F)C=CC1.Cl; ΔE 0 ± 2 kJ/mol; barrier 237 ± 3 kJ/mol
6. C=C(CCl)/C(F)=C/C; ΔE 0 ± 2 kJ/mol; barrier 346 ± 2 kJ/mol

* * *

C=[N+](C)[O-].C[Si](C)(C)CC(N)=O
1. CN(O)COC(=N)C[Si](C)(C)C; ΔE -16 ± 4 kJ/mol; barrier 30 ± 4 kJ/mol

* * *

C=C1C[C@@H](S)[C@]12CO2
1. C=C(C)C1(C=S)CO1; ΔE -24 ± 2 kJ/mol; barrier 186 ± 3 kJ/mol
2. C=C1CC(S)CC1=O; ΔE -205 ± 2 kJ/mol; barrier 240 ± 9 kJ/mol
3. SC1CC2=C1COC2; ΔE -14 ± 2 kJ/mol; barrier 248 ± 9 kJ/mol
4. CC1=C(C=O)C(S)C1; ΔE -105 ± 2 kJ/mol; barrier 277 ± 2 kJ/mol

* * *

C=C1PCN(C)C1CCO
1. C=C1[P-]C[NH+](C)C1CCO; ΔE 102 ± 3 kJ/mol; barrier 182 ± 3 kJ/mol
2. CN1CP[C@@H]2COCC[C@@H]21; ΔE -57 ± 3 kJ/mol; barrier 271 ± 3 kJ/mol
3. CN1CP[C@@H]2COCC[C@H]21; ΔE -53 ± 3 kJ/mol; barrier 292 ± 3 kJ/mol
4. C=CC1C(=C)PCN1C.O; ΔE 39 ± 3 kJ/mol; barrier 301 ± 3 kJ/mol
5. C=C1PCN(C)C1C.C=O; ΔE 70 ± 3 kJ/mol; barrier 385 ± 3 kJ/mol
6. CN1CP[C@@H]2C[C@@H](O)C[C@H]21; ΔE -53 ± 3 kJ/mol; barrier 438 ± 3 kJ/mol

* * *

CC(=O)CC(N)=O.O
1. CC(O)(O)CC(N)=O; ΔE -46 ± 2 kJ/mol; barrier 134 ± 2 kJ/mol

* * *

C#CCC#CSC(=C)C
1. C#CCC=C=S.C=C=C; ΔE 103 ± 3 kJ/mol; barrier 235 ± 3 kJ/mol
2. C#CC=C=C=S.C=CC; ΔE 81 ± 3 kJ/mol; barrier 292 ± 3 kJ/mol
3. C#CCC#CS.C=C=C; ΔE 160 ± 3 kJ/mol; barrier 335 ± 9 kJ/mol

* * *

C=C(S)C(=C=CC)OC
1. C=C1SC1(/C=C\C)OC; ΔE -10 ± 3 kJ/mol; barrier 107 ± 3 kJ/mol
2. CC#C/C(OC)=C(\C)S; ΔE -18 ± 3 kJ/mol; barrier 184 ± 3 kJ/mol
3. C=C(S)C#CCC.C=O; ΔE 53 ± 3 kJ/mol; barrier 229 ± 3 kJ/mol
4. C=C=S.CCC#COC; ΔE 156 ± 3 kJ/mol; barrier 239 ± 3 kJ/mol